Computed reactions and their energies (gas phase, electronic energies; products apart; closed-shell steps only; ±0.6 kcal/mol)

Reactant: N#C[C@H]1CN[C@@H](O)NC1
Product: N#CC(CN)CNC=O
Reaction energy: -8 kcal/mol

Reactant: N#C[C@H]1CN[C@@H](O)NC1
Product: N#CC(CN)C/N=C/O
Reaction energy: 6 kcal/mol

Reactant: N#C[C@H]1CN[C@@H](O)NC1
Product: C=NC(O)NCC=C=N
Reaction energy: 45 kcal/mol

Reactant: N#C[C@H]1CN[C@@H](O)NC1
Product: N#CC1CN=CNC1.O
Reaction energy: 7 kcal/mol

Reactant: N#C[C@H]1CN[C@@H](O)NC1
Product: N=C1[C@@H]2CN[C@H](O)N1C2
Reaction energy: 31 kcal/mol

Reactant: C#CC/N=C(\CC1CC1)OC
Product: COC1(CC2CC2)C=CC=N1
Reaction energy: -25 kcal/mol

Reactant: C[C@@H]1CCCC[C@]1(N)C=O
Product: CC1CCCCC1=N.[CH]O
Reaction energy: 79 kcal/mol